Calculated reaction energies (electronic energies, gas phase)

C=C=C(C)C1=CC1C
* C=CC=C=C(C)C=C, ΔE -133 ± 1 kJ/mol
* C=C/C(C)=C1C=C/1C, ΔE -50 ± 1 kJ/mol
* C=C=C(C)C(=C)C=C, ΔE -123 ± 1 kJ/mol
* C=C(C)C(C)=C1C=C1, ΔE -31 ± 1 kJ/mol

CC1=C([BH-](CCl)C2=CC2)CC1=[NH2+]
* C=C1[C@@]2(C3(BCCl)CC3)C[C@@]12N, ΔE 1 ± 4 kJ/mol
* C[C@H]1C(=N)C[C@@]1(BCCl)C1=CC1, ΔE -39 ± 4 kJ/mol